[1,2] hydrogen shift: 12 computed examples (electronic energies, gas phase; closed-shell steps only)

barrier in eV
C=C(CC)C1(C)CN1 | C=C(CC)C1(C)[CH-][NH2+]1 | 2.91 ± 0.02
C=CN1C=NOC(CC)=C1C | C=CN1[C]NOC(CC)=C1C | 2.92 ± 0.03
C#C/C(=N\C)C(C)C | C#C[C-]([NH+]=C)C(C)C | 3.03 ± 0.02
CC(C)(O)N(N)C/C=N\O | CC(C)(O)N(N)C/C=[NH+]\[O-] | 2.51 ± 0.03
SCCC1=[S+][BH2-]1 | SCCC1BS1 | 1.28 ± 0.02
CCC1BNC=C1 | CCC1BN[C]C1 | 2.78 ± 0.02
CC1CN(O)C=N1 | CC1CN(O)[C]N1 | 3.12 ± 0.02
COC(F)N=N | CO/C(F)=[NH+]\[NH-] | 2.91 ± 0.02
S=NC#CCCl | [S-][N+]#C/C=C\Cl | 1.31 ± 0.09
C=NCC(C)N(C)CC | [CH]NCC(C)N(C)CC | 3.64 ± 0.03
CC1CSC=N1 | C[C-]1CSC=[NH+]1 | 3.26 ± 0.02
CCC1BNC=C1 | CCC1=CC=[NH+][BH2-]1 | 0.94 ± 0.02